Lowest calculated barriers found (gas phase, no zero-point energy; products apart; machine-learned potential, ±0.6 kcal/mol)

Reactions of O/C=C1\C=C=C(S)CC1
  O/C=C1\C=CC(=S)CC1   activation energy 23.7 kcal/mol, ΔE -45.6 kcal/mol
  OCC12C=C1C(=S)CC2   activation energy 36.3 kcal/mol, ΔE +15.4 kcal/mol
  O=CC12CCC(S)=C1C2   activation energy 45.1 kcal/mol, ΔE -0.8 kcal/mol
  C#CC(=S)CC/C=C/O   activation energy 51.7 kcal/mol, ΔE +0.2 kcal/mol
  O=CC1=CC=C(S)CC1   activation energy 54.6 kcal/mol, ΔE -50.5 kcal/mol

* * *

Reactions of CC(C)OC#CON
  C=CC.NOC=C=O   activation energy 31.1 kcal/mol, ΔE -12.3 kcal/mol